Loss of methanethiol, calculated reaction energy (gas phase, electronic energies; products apart; closed-shell steps only; ±3 kJ/mol)

reaction energy in kJ/mol
CN/C(F)=C(/C)OSC | C/N=C(\F)C(C)=O.CS | -61
COC(O)(C=O)SC | COC(=O)C=O.CS | 18
CSC(=N)C1CN(C)C=C1C | CC1=CN(C)CC1C#N.CS | 49
C/C=N/CSP(C)SC | C=PSC/N=C/C.CS | 163
CS[C@]1(C)C[C@H]1C=S | C=C1CC1C=S.CS | 151